Computed reactions, easiest found (gas phase, electronic energies; reactants and products apart; from a machine-learned potential, ±0.8 kcal/mol)

product, barrier, reaction energy (kcal/mol)

O=CC(O)CF.OC1=NC(O)C1
OC1=N[C@@H](O[C@@H](O)[C@H](O)CF)C1	36	-17
O.O=C[C@@H](CF)OC1=N[C@@H](O)C1	61	0
O=COC1CC(O)=N1.OCCF	68	-8